Calculated reactions, lowest barriers found (gas phase, electronic energies; products apart; ±2 kJ/mol)

**C=C(S)OCCO**

| product | barrier (kJ/mol) | reaction energy (kJ/mol) |
|---|---|---|
| C=C=S.OCCO | 172 | 79 |
| C=CO.CC(=O)S | 192 | -27 |
| CC1(S)OCCO1 | 205 | -66 |
| CC(=S)OCCO | 212 | -64 |
| C=C(O)S.C=CO | 309 | 53 |
| C=COC(=C)S.O | 318 | 53 |
| SC1COCCO1 | 341 | -33 |
| C=C(S)OC.C=O | 461 | 93 |